Isomers by computed energy, kJ/mol (gas phase, electronic energies; best shapes found; from a machine-learned potential)

isomer,energy
CO[C@@H](C)[C@@H](N)F,0
CO[C@H](N)[C@H](C)F,11 ± 2
COC([NH3+])[C-](C)F,325 ± 2

---

isomer,energy
C=C(CC)C(C)(Cl)CS,0
C=C[C@H](C)[C@](C)(Cl)CS,4 ± 3
CC(Cl)(CS)C1(C)CC1,20 ± 3

---

isomer,energy
CS/N=C(\C)C(=N)C=S,0
CS/N=C(\C)C(N)=C=S,28 ± 3
CSN1C(=S)C(N)=C1C,61 ± 3
CSN/C(C)=C(\[NH-])C#[S+],166 ± 9
CS/N=C(\C)C(=N)[C]S,186 ± 3

---

isomer,energy
C=C(C)C1=CCCCS1,0
C=C/C=C(\C)CCC=S,83 ± 3
C=C(C)/C=C\CCC=S,94 ± 3
C=CSC(C=C)C(=C)C,111 ± 3